Easiest reactions found, calculated (electronic energies, gas phase; products apart)

Reactions of C=C1OCC1CC
- CCC1CCC1=O: barrier 54.3 ± 2.0 kcal/mol, energy change -17.9 ± 0.3 kcal/mol
- C=C=O.C=CCC: barrier 58.2 ± 0.3 kcal/mol, energy change 7.8 ± 0.3 kcal/mol
- C=C.CC1=CCO1: barrier 65.9 ± 0.3 kcal/mol, energy change 31.4 ± 0.3 kcal/mol
- C=C=CCC.C=O: barrier 79.9 ± 0.3 kcal/mol, energy change 27.1 ± 0.3 kcal/mol
- C#CC(CC)CO: barrier 86.5 ± 0.3 kcal/mol, energy change 7.5 ± 0.3 kcal/mol
- C=C=C(CC)CO: barrier 92.1 ± 0.3 kcal/mol, energy change 6.5 ± 0.3 kcal/mol
- C=CC(C=O)CC: barrier 100.9 ± 0.5 kcal/mol, energy change -13.6 ± 0.3 kcal/mol
Reactions of C=CC1=C(F)CCC1SC
- C=CC1=CCCC1F.C=S: barrier 47.5 ± 0.7 kcal/mol, energy change 27.0 ± 0.7 kcal/mol
- C/C=C1\C(F)=CCC1SC: barrier 79.8 ± 0.7 kcal/mol, energy change 1.4 ± 0.7 kcal/mol
- C=C[C@@]12[C@H](SC)C[C@@H]1[C@@H]2F: barrier 83.9 ± 2.2 kcal/mol, energy change 35.8 ± 0.7 kcal/mol
- C[C@H]1CS[C@@H]2CCC(F)=C12: barrier 95.9 ± 0.7 kcal/mol, energy change -13.3 ± 0.7 kcal/mol
- C=CC1=C=CCC1SC.F: barrier 110.7 ± 0.7 kcal/mol, energy change 72.4 ± 0.7 kcal/mol
Reactions of O=CC1OC=C=CO1
- C#CC=O.O=CC=O: barrier 16.7 ± 0.4 kcal/mol, energy change -10.2 ± 0.3 kcal/mol
- O=C1C2=COC1OC2: barrier 57.4 ± 0.3 kcal/mol, energy change 3.4 ± 0.4 kcal/mol
Reactions of CO[C@]1(F)C[C@H]2C(F)=C2S1
- C=C(F)OC.FC1=CC1=S: barrier 33.2 ± 0.7 kcal/mol, energy change 17.2 ± 0.7 kcal/mol
- COC1=CC2C(F)=C2S1.F: barrier 50.0 ± 0.7 kcal/mol, energy change 16.8 ± 0.7 kcal/mol